Calculated reactions, lowest barriers found (gas phase, no zero-point energy; reactants and products apart; closed-shell steps only; machine-learned potential)

**CC(C)C1=NC1=O.CC1=C(C)OC=N1**

| product | barrier (kcal/mol) | reaction energy (kcal/mol) | kind |
|---|---|---|---|
| CC(C)[C@]12N=C1O[C@]1(C)OC=N[C@@]12C | 33.1 ± 1.0 | 15.9 ± 1.0 | [4+2] cycloaddition |
| CC1=N[C@H](C[C@H](C)C2=NC2=O)O[C@H]1C | 64.9 ± 1.0 | -7.9 ± 1.0 | addition |

---

**C=[BH-]C#CC(N)=[OH+]**

| product | barrier (kcal/mol) | reaction energy (kcal/mol) | kind |
|---|---|---|---|
| C=BC=C=C(N)O | 25.3 ± 0.5 | 4.4 ± 0.5 | [1,2] hydrogen shift |
| CBC#CC(=N)O | 37.3 ± 0.6 | -32.4 ± 0.5 | [1,6] hydrogen shift |
| N=C(O)/C=C1/BC1 | 50.5 ± 0.5 | -11.7 ± 0.5 |  |
| C=[BH-]C#CC#[NH+].O | 61.9 ± 0.5 | 27.1 ± 0.5 | loss of water |

---

**O=C(C#CCl)CS**

| product | barrier (kcal/mol) | reaction energy (kcal/mol) | kind |
|---|---|---|---|
| OC1(C#CCl)CS1 | 37.5 ± 0.5 | 9.6 ± 0.5 |  |
| C=S.O=C=C=CCl | 40.0 ± 0.5 | 21.8 ± 0.5 |  |
| C#CCl.O=C1CS1 | 54.5 ± 0.5 | 25.8 ± 0.5 |  |
| O=C1C=C(Cl)SC1 | 54.6 ± 0.5 | -47.8 ± 0.5 |  |
| O=C1C(Cl)=C1CS | 61.0 ± 0.5 | 1.7 ± 0.5 |  |
| O/C(C#CCl)=C/S | 64.8 ± 0.5 | 6.6 ± 0.5 | [1,3] hydrogen shift |
| SC(Cl)=C=C1CO1 | 68.5 ± 0.5 | 27.6 ± 0.5 |  |
| OC1=C=C(Cl)SC1 | 69.5 ± 0.5 | 3.9 ± 0.5 |  |
| O=C(Cl)C#CCS | 71.1 ± 0.5 | -11.6 ± 0.5 | [1,3] shift of a group |

---

**CC[C@]1([C@@H](C)O)CO1**

| product | barrier (kcal/mol) | reaction energy (kcal/mol) | kind |
|---|---|---|---|
| CC/C(CO)=C(/C)O | 64.2 ± 0.3 | -11.1 ± 0.3 |  |
| CC[C@H](C=O)[C@@H](C)O | 68.1 ± 2.0 | -18.4 ± 0.3 |  |